Isomers by computed energy, kcal/mol (gas phase, electronic energies; best shapes found; from a machine-learned potential, ±0.6 kcal/mol)

C1=C2CNCCC2CC1 < C1=C2CCCC2CNC1 < C=CC1CNCCC1=C < C=C[C@@]12CNCC[C@@H]1C2 < C=C1CCN2C[C@@H]1[C@@H]2C < C=C[C-]1C[NH2+]CCC1=C
0.0, 1.2, 18.1, 25.3, 30.3, 68.2

---

CC(CNP)CC(C)(C)O < C[C@@H](CN)[C@@H](P)C(C)(C)O < CC(C)[C@@](O)(P)[C@@H](C)CN
0.0, 3.3, 9.1